Addition: 25 computed examples (electronic energies, gas phase; relative to separate molecules; closed-shell steps only; from a machine-learned potential)

(barrier, reaction energy; kcal/mol)
CNN=C=C=N.ClCC1=NC1>>CN/N=C(\C#N)N1CC1CCl  15 ± 1  -70 ± 1
C=C(N)OS.CNCC(C)=O>>CNCC(C)(O)CC(=N)OS  16 ± 1  -26 ± 1
O=C1NNN1.OC#COC=S>>OC#COC(S)OC1=NNN1  24 ± 1  7 ± 1
C=CC(=S)N=S.CCSSC#N>>C=C/C(=N/S)SC(C)SSC#N  25 ± 2  -36 ± 2
CC(C)C(F)=S.ON1CCOC1>>CC(C)C(F)(S)ON1CCOC1  25 ± 1  -15 ± 1
CC1CSC1=N.CS/C(N)=N\N>>CSC(=N)N(N)[C@@]1(N)SC[C@H]1C  28 ± 1  -4 ± 1
C=CN(C)C=O.O[SiH2]P>>C=CN(C)CO[SiH](O)P  28 ± 1  -32 ± 1
C=C1OOC1=C=C=O.C=N/C(C)=C/C>>C=NC(=C)[C@@H](C)[C@@]1(C)OOC1=C=C=O  31 ± 1  -28 ± 1
C=C=CC(C)F.C=CCC1=NC1>>C=CCC1CN1C(=C)/C=C(\C)F  32 ± 1  -43 ± 1
C/C=N/S.N=CC=O>>CC(N=S)OCC=N  37 ± 1  8 ± 2
C/C=N\C(=O)Br.OC1(P)C=C1S>>CC/N=C(/Br)OPC1(O)C=C1S  37 ± 1  -16 ± 1
C/C(S)=N\N.Cc1coc(O)c1>>C=C1C=C(O)O[C@@H]1[C@](C)(S)NN  38 ± 1  -3 ± 1
Br[C@@H]1[C@@H]2CN[C@H]12.CN(C=O)C=O>>CN(C=O)[C@@H](O)N1C[C@H]2[C@@H](Br)[C@H]21  39 ± 1  -4 ± 1
CC=C=S.CCSCC=N>>CC#CSNCCSCC  40 ± 1  2 ± 1
N/C=C(\F)NO.[C]1COC=N1>>N[C@@H]([C@H](F)NO)N1[C]CO[C]1  41 ± 1  -14 ± 1
CNC(C)(O)Cl.N#CC1=C[SiH2]1>>CN([C@@H]1[SiH2]C1=C=N)[C@](C)(O)Cl  41 ± 1  13 ± 1
CC1CSC1=N.CS/C(N)=N\N>>CS/C(=N\N)N[C@@]1(N)SC[C@H]1C  43 ± 1  -10 ± 1
CC(=O)C(Cl)Br.O=C=C=CCl>>C=C(OC(=C=O)CCl)C(Cl)Br  43 ± 1  -6 ± 1
C#COCN=N.ClC1C=NO1>>N=NCO/C=C/N1C=C(Cl)O1  43 ± 1  -31 ± 1
C/C(S)=N\N.Cc1coc(O)c1>>C=C(S)N(N)C1(C)C=C(O)OC1  46 ± 1  8 ± 1
C/N=C(\N)CCl.FC1=CCN1>>CN[C@@](N)(CCl)[C@@]1(F)C=CN1  49 ± 1  -11 ± 1
C#CC(O)NS.O=c1[nH]occ1O>>O=c1[nH]occ1O/C=C/C(O)NS  50 ± 1  -28 ± 1
C=CC(C)F.CCC=C=CO>>CCC=C=CO[C@@H](C)[C@@H](C)F  51 ± 1  -20 ± 1
C1OC2=C(C2)S1.CCN1SNN2C=C21>>C1=C2N1NSN2CC[C@@]12C[C@@H]1SCO2  63 ± 1  -66 ± 1
C=CN(C)C=O.O[SiH2]P>>C=CN(C)COP[SiH2]O  66 ± 1  -2 ± 1